Computed activation energies (gas phase, electronic energies; ±2 kJ/mol)

product, barrier (kJ/mol)

**CNC(F)(Cl)C1=CC1**
C/N=C(\F)C1=CC1.Cl	88
C/N=C(/F)C1=CC1.Cl	101
C/N=C(\Cl)C1=CC1.F	174
CNC(F)=C1C=C1.Cl	200